Computed activation energies (gas phase, no zero-point energy; ±3 kJ/mol)

CCCOC(C)(Cl)CS
  CCCO/C(C)=C\S.Cl   barrier 150 kJ/mol  (loss of hydrogen chloride)
  CCCO/C(C)=C/S.Cl   barrier 150 kJ/mol  (loss of hydrogen chloride)
  C=C(CS)OCCC.Cl   barrier 155 kJ/mol  (loss of hydrogen chloride)
  C=CC.CC(O)(Cl)CS   barrier 308 kJ/mol  (loss of propene)
  C/C(Cl)=C/S.CCCO   barrier 317 kJ/mol
  C=C(Cl)CS.CCCO   barrier 319 kJ/mol
  C=S.CCCOC(C)Cl   barrier 347 kJ/mol